Calculated reactions, lowest barriers found (gas phase, electronic energies; products apart; closed-shell steps only; from a machine-learned potential, ±0.6 kcal/mol)

product, reaction energy, barrier (kcal/mol)

CCC(C)(CON)NC
CCC(CC)(NC)ON	-6.4	84.4
CNC(C)(C)CCON	0.1	118.4

* * *

C[C@](Cl)(CF)[C@@H](Cl)CF
C=C(CF)C(Cl)CF.Cl	20.1	58.0  (loss of hydrogen chloride)
C=C(Cl)C(C)(Cl)CF.F	12.1	66.8  (loss of hydrogen fluoride)
CC(Cl)(/C=C/F)CF.Cl	18.7	67.4  (loss of hydrogen chloride)
CC(Cl)(/C=C\F)CF.Cl	18.8	67.7  (loss of hydrogen chloride)